Calculated relative energies of isomers, kcal/mol (electronic energies, gas phase; best shapes found; ±0.7 kcal/mol)

isomer,energy
C[C@H]1C[C@@](Cl)(C=N)CSC1=O,0.0
C/C=C1/OCC(Cl)(C=N)CS1,26.9
C=CC(=S)OCC(C)(Cl)C=N,27.7
CC#CSCC(Cl)(C=N)CO,50.5

---

isomer,energy
CC[C@]12CON[C@H]1NCO2,0.0
CCC1(OCN)C=NOC1,4.4
CCC1(OCN)[C]NOC1,40.5

---

isomer,energy
CC(C)C(C)C#N,0.0
[C-]#[N+]C(C)(C)CC,19.7
C[C@H]1CC(=N)[C@@H]1C,21.5
CC(=C=N)C(C)C,27.1
CC1C(=N)C1(C)C,38.4
CC(C)C1CC1=N,39.6
C[C@H]1[C]NC[C@@H]1C,40.6

---

isomer,energy
CC[C@@H](Br)[C@@H]1C[C@H](S)C[C@H]1N,0.0
CC/C(Br)=C\[C@H](N)C[C@H](C)S,16.6
CC[C@H](Br)[C@H]1N[C@@H]1C[C@H](C)S,24.5